Loss of hydrogen chloride, calculated (gas phase, electronic energies; products apart; closed-shell steps only; machine-learned potential, ±0.6 kcal/mol)

barrier, reaction energy in kcal/mol
C[SiH2]N[C@@]1(O)[C@@H](Br)[C@H]1Cl>>C[SiH2]/N=C(O)/C=C\Br.Cl  25.6  -4.7
S=CN1CCP(Cl)O1>>Cl.S=CN1CC=PO1  67.1  39.9
N#CC(Cl)(Cl)/C(F)=C(/O)Cl>>Cl.N#CC(Cl)(Cl)C(F)=C=O  57.9  18.1
C=NC1(Cl)C=CCON1>>C=NC1=NOCC=C1.Cl  18.5  5.8
C=NC1(Cl)C=CCON1>>C=NC1=CC=CON1.Cl  64.4  14.7
C[C@H]1C[C@@H]2C[C@H]1[C@](Cl)(Br)C2>>C[C@H]1C[C@H]2C=C(Br)[C@@H]1C2.Cl  47.5  15.8
C=CCC(S)(Cl)CONC>>C=C/C=C(/S)CONC.Cl  41.0  11.9
CC1=C(CCl)SSCC1>>C=C1CCSSC1=C.Cl  45.9  18.2
CNCC(C)C(C)(Cl)Cl>>C=C(Cl)C(C)CNC.Cl  50.6  16.5
C[C@@H]1C[C@H](C(=N)Cl)C1>>C[C@@H]1C[C@H](C#N)C1.Cl  38.2  4.3
CN1BN[C@H](Br)[C@]1(S)Cl>>CN1BNC(Br)C1=S.Cl  20.3  -5.7
C[C@H](F)[C@H](C)NCl>>C/N=C/C(C)F.Cl  69.7  -3.9
CC(Cl)C1=NC1>>C=CC1=NC1.Cl  60.0  15.6
C[Si]1(C)CCC(Cl)(C#N)C1>>C[Si]1(C)CC=C(C#N)C1.Cl  54.6  11.1
N[C@H]1NO[C@H]1Cl>>Cl.NC1=NOC1  64.8  8.0